Computed reactions, easiest found (gas phase, electronic energies; relative to separate molecules; products apart, ions in contact; closed-shell steps only; machine-learned potential)

reactant: CCC(Cl)c1ccc(C#N)cc1
product: C/C=C/c1ccc(C#N)cc1.Cl
reaction energy: 63 ± 4 kJ/mol
barrier: 227 ± 4 kJ/mol

reactant: CCC(Cl)c1ccc(C#N)cc1
product: C[C@H]1[C@H](Cl)[C@@]12C=C[C@H](C#N)C=C2
reaction energy: 188 ± 4 kJ/mol
barrier: 371 ± 4 kJ/mol

reactant: O=C(O)CCCC(Cl)Cc1ccccc1
product: Cl.O=C(O)CC/C=C\Cc1ccccc1
reaction energy: 89 ± 4 kJ/mol
barrier: 247 ± 4 kJ/mol

reactant: O=CC1OCC(F)=CP1
product: O[C@H]1[C@@H]2OC[C@@]1(F)C=P2
reaction energy: -6 ± 3 kJ/mol
barrier: 184 ± 3 kJ/mol

reactant: O=CC1OCC(F)=CP1
product: F[C@]12C=P[C@H](CO1)OC2
reaction energy: -5 ± 3 kJ/mol
barrier: 202 ± 3 kJ/mol

reactant: O=CC1OCC(F)=CP1
product: O[C@H]1[C@H]2OC=C(F)[C@@H]1P2
reaction energy: 35 ± 3 kJ/mol
barrier: 208 ± 3 kJ/mol

reactant: O=CC1OCC(F)=CP1
product: O=C/C=P\C=C(\F)CO
reaction energy: 21 ± 3 kJ/mol
barrier: 235 ± 3 kJ/mol

reactant: O=CC1OCC(F)=CP1
product: O=C/C=P/C=C(/F)CO
reaction energy: 12 ± 3 kJ/mol
barrier: 241 ± 3 kJ/mol

reactant: O=CC1OCC(F)=CP1
product: FC1=CO[C@H]2CO[C@@H]1P2
reaction energy: 28 ± 3 kJ/mol
barrier: 261 ± 3 kJ/mol

reactant: O=CC1OCC(F)=CP1
product: O/C=C1/OCC(F)=CP1
reaction energy: 18 ± 3 kJ/mol
barrier: 292 ± 3 kJ/mol

reactant: C=C(Br)CC[O-]
product: C#CCCO.[Br-]
reaction energy: -121 ± 2 kJ/mol
barrier: 26 ± 2 kJ/mol

reactant: C=C(Br)CC[O-]
product: C=C1CCO1.[Br-]
reaction energy: -137 ± 2 kJ/mol
barrier: 97 ± 2 kJ/mol

reactant: C=C(Br)CC[O-]
product: C=C(Br)[CH-]CO
reaction energy: -2 ± 2 kJ/mol
barrier: 122 ± 2 kJ/mol

reactant: C=C(Br)CC[O-]
product: C=C=CCO.[Br-]
reaction energy: -137 ± 2 kJ/mol
barrier: 130 ± 2 kJ/mol

reactant: C[SiH](C)O.ON/C=C/F
product: C[SiH](C)O.[O-]/[NH+]=C\CF
reaction energy: -17 ± 3 kJ/mol
barrier: 82 ± 3 kJ/mol

reactant: C[SiH](C)O.ON/C=C/F
product: C[SiH](C)ON/C=C/F.O
reaction energy: -2 ± 3 kJ/mol
barrier: 132 ± 3 kJ/mol

reactant: C[SiH](C)O.ON/C=C/F
product: C[Si](C)(O)ON/C=C/F.[H][H]
reaction energy: -101 ± 3 kJ/mol
barrier: 161 ± 3 kJ/mol

reactant: C[C@H]1CCC=C(Cl)[C@@H]1C
product: C=C/C(Cl)=C\C.C=CC
reaction energy: 188 ± 3 kJ/mol
barrier: 304 ± 3 kJ/mol

reactant: C[C@H]1CCC=C(Cl)[C@@H]1C
product: C.CC1C=C(Cl)C=CC1
reaction energy: 84 ± 3 kJ/mol
barrier: 348 ± 3 kJ/mol

reactant: C[C@H]1CCC=C(Cl)[C@@H]1C
product: CC1=C=CCCC1C.Cl
reaction energy: 242 ± 3 kJ/mol
barrier: 353 ± 3 kJ/mol

reactant: C[C@H]1CCC=C(Cl)[C@@H]1C
product: C=C[C@@H](Cl)[C@H](C)C(=C)C
reaction energy: 99 ± 3 kJ/mol
barrier: 388 ± 3 kJ/mol